Calculated start, saddle point and product (gas phase, electronic energies; from a machine-learned potential, ±0.8 kcal/mol)

C=CCCC(=O)C(=O)CCN → C=CCCC1(O)NCCC1=O

Start (Å)
C 1.78 -2.07 -0.76
C 0.59 -1.23 -1.16
O 0.57 -0.55 -2.16
C -0.62 -1.23 -0.21
O -0.72 -2.09 0.63
C -1.63 -0.14 -0.41
C 2.75 -1.19 0.02
N 2.04 -0.54 1.11
C -1.09 1.20 0.12
C -2.09 2.29 -0.08
C -2.68 2.96 0.91
H 1.45 -2.91 -0.15
H 2.25 -2.45 -1.67
H -2.54 -0.42 0.12
H -1.84 -0.04 -1.48
H 3.13 -0.41 -0.65
H 3.61 -1.80 0.33
H 1.68 -1.23 1.76
H 2.66 0.07 1.63
H -0.17 1.44 -0.40
H -0.85 1.10 1.18
H -2.36 2.53 -1.11
H -3.41 3.74 0.71
H -2.44 2.75 1.94

Saddle point (Å), 33.4 kcal/mol above the start
C 1.72 -2.06 -0.92
C 0.37 -1.45 -1.23
O -0.08 -1.22 -2.32
C -0.34 -1.19 0.10
O -0.86 -2.36 0.57
C -1.24 0.02 0.12
C 2.13 -1.33 0.35
N 0.86 -1.13 1.08
C -0.53 1.36 -0.13
C -1.51 2.47 -0.33
C -1.70 3.47 0.53
H 1.57 -3.13 -0.72
H 2.42 -1.94 -1.74
H -1.77 0.04 1.07
H -1.99 -0.15 -0.66
H 2.56 -0.36 0.11
H 2.83 -1.87 0.98
H 0.24 -2.11 1.38
H 0.86 -0.35 1.73
H 0.10 1.27 -1.01
H 0.12 1.60 0.72
H -2.11 2.41 -1.23
H -2.44 4.24 0.34
H -1.12 3.55 1.44

Product (Å), -3.8 kcal/mol from the start
C 1.78 -1.82 -0.79
C 0.32 -1.60 -1.08
O -0.23 -1.63 -2.15
C -0.40 -1.27 0.25
O -1.31 -2.30 0.58
C -1.23 0.00 0.14
C 1.98 -1.06 0.51
N 0.70 -1.25 1.20
C -0.43 1.24 -0.25
C -1.32 2.44 -0.41
C -1.20 3.56 0.28
H 1.94 -2.89 -0.63
H 2.41 -1.50 -1.62
H -1.72 0.16 1.10
H -2.00 -0.19 -0.61
H 2.20 -0.01 0.29
H 2.79 -1.45 1.12
H -0.79 -2.96 1.04
H 0.55 -0.60 1.96
H 0.09 1.05 -1.20
H 0.33 1.46 0.50
H -2.11 2.34 -1.15
H -1.87 4.39 0.13
H -0.42 3.69 1.02

Bond lengths, start to saddle to product (Å; atoms in order): N8-H18 1.01, 1.19, 2.28; C4-N8 3.05, 1.55, 1.45; O5-H18 2.79, 1.39, 0.96